Easiest reactions found, calculated (gas phase, electronic energies; relative to separate molecules; closed-shell steps only; machine-learned potential)

Start: C=C/C=C/OC.CS
- C/C=C/C(OC)SC: barrier 42.4 ± 2.1 kcal/mol   ΔE -17.7 ± 0.6 kcal/mol  (addition)
- C=CCC(OC)SC: barrier 45.7 ± 0.6 kcal/mol   ΔE -16.1 ± 0.6 kcal/mol  (addition)
- C/C=C\C(CS)OC: barrier 48.3 ± 0.6 kcal/mol   ΔE -19.2 ± 0.6 kcal/mol  (addition)
- COC/C=C/CSC: barrier 55.4 ± 0.6 kcal/mol   ΔE -15.8 ± 0.6 kcal/mol  (addition)
- COC/C=C\CCS: barrier 59.6 ± 2.1 kcal/mol   ΔE -15.9 ± 0.6 kcal/mol  (addition)
- C=CC(COC)SC: barrier 69.0 ± 0.6 kcal/mol   ΔE -13.6 ± 0.6 kcal/mol  (addition)


Start: C=C/C=C/CC#N.CS
- C/C=C\C(CC#N)SC: barrier 29.6 ± 0.6 kcal/mol   ΔE -20.0 ± 0.6 kcal/mol  (addition)
- [CH2-][SH+]C(C)/C=C/CC#N: barrier 47.2 ± 0.6 kcal/mol   ΔE 35.3 ± 0.6 kcal/mol  (addition)
- C=CCC(CC#N)SC: barrier 54.7 ± 0.6 kcal/mol   ΔE -18.7 ± 0.6 kcal/mol  (addition)


Start: C=C/C=C/C=O.CS
- C=C/C=C/C(O)SC: barrier 31.8 ± 0.6 kcal/mol   ΔE -13.5 ± 0.6 kcal/mol  (addition)
- C=CC(/C=C\O)CS: barrier 44.2 ± 0.6 kcal/mol   ΔE -10.4 ± 0.6 kcal/mol  (addition)


Start: C=C/C=C/C1CCC1.CS
- C/C=C\C(SC)C1CCC1: barrier 31.9 ± 0.7 kcal/mol   ΔE -19.3 ± 0.7 kcal/mol  (addition)
- CSC/C=C\CC1CCC1: barrier 34.9 ± 0.7 kcal/mol   ΔE -17.4 ± 0.7 kcal/mol  (addition)
- CSC(C)/C=C/C1CCC1: barrier 40.5 ± 2.1 kcal/mol   ΔE -22.0 ± 0.7 kcal/mol  (addition)
- C=CC(CC1CCC1)SC: barrier 45.5 ± 2.1 kcal/mol   ΔE -18.7 ± 0.7 kcal/mol  (addition)
- C=CC(CC1CCC1)[SH+][CH2-]: barrier 48.8 ± 0.7 kcal/mol   ΔE 37.7 ± 0.7 kcal/mol  (addition)
- CSCC/C=C/C1CCC1: barrier 50.5 ± 0.7 kcal/mol   ΔE -19.0 ± 0.7 kcal/mol  (addition)
- C/C=C\C(CS)C1CCC1: barrier 51.7 ± 2.1 kcal/mol   ΔE -20.4 ± 0.7 kcal/mol  (addition)
- C=CCC(SC)C1CCC1: barrier 52.6 ± 0.7 kcal/mol   ΔE -17.9 ± 0.7 kcal/mol  (addition)
- SCCC/C=C/C1CCC1: barrier 86.5 ± 0.8 kcal/mol   ΔE -20.6 ± 0.7 kcal/mol  (addition)
- C=CC(CS)CC1CCC1: barrier 92.2 ± 0.8 kcal/mol   ΔE -16.9 ± 0.7 kcal/mol  (addition)


Start: C#C/C=C\C=C.CS
- C#CC(/C=C\C)SC: barrier 36.4 ± 0.6 kcal/mol   ΔE -15.5 ± 0.6 kcal/mol  (addition)
- C=CCC=C=CSC: barrier 42.3 ± 0.6 kcal/mol   ΔE -18.6 ± 0.6 kcal/mol  (addition)


Start: C=C/C=C/P(C)C.CS
- CSC(C)/C=C/P(C)C: barrier 40.6 ± 2.1 kcal/mol   ΔE -22.1 ± 0.6 kcal/mol  (addition)
- C=CCC(SC)P(C)C: barrier 47.7 ± 0.6 kcal/mol   ΔE -17.0 ± 0.6 kcal/mol  (addition)


Start: C=C/C=C\C(C)C.CS
- CSC/C=C\CC(C)C: barrier 34.5 ± 0.6 kcal/mol   ΔE -19.1 ± 0.7 kcal/mol  (addition)
- CSC(C)/C=C\C(C)C: barrier 39.5 ± 2.1 kcal/mol   ΔE -22.2 ± 0.6 kcal/mol  (addition)
- C=CCC(SC)C(C)C: barrier 47.9 ± 0.7 kcal/mol   ΔE -18.4 ± 0.6 kcal/mol  (addition)
- [CH2-][SH+]C(C)/C=C\C(C)C: barrier 48.6 ± 0.6 kcal/mol   ΔE 35.3 ± 0.7 kcal/mol  (addition)
- CSCC/C=C\C(C)C: barrier 49.8 ± 0.6 kcal/mol   ΔE -19.2 ± 0.6 kcal/mol  (addition)


Start: C#C/C=C/C=C.CO
- C=C/C=C/C(=C)OC: barrier 49.0 ± 0.3 kcal/mol   ΔE -35.8 ± 0.3 kcal/mol  (addition)
- C=C/C=C/C=C/OC: barrier 50.9 ± 0.4 kcal/mol   ΔE -34.6 ± 0.3 kcal/mol  (addition)
- C#C/C=C/C(C)OC: barrier 53.5 ± 0.3 kcal/mol   ΔE -14.8 ± 0.3 kcal/mol  (addition)
- C#CCC(C=C)OC: barrier 54.2 ± 0.3 kcal/mol   ΔE -10.3 ± 0.3 kcal/mol  (addition)
- C=CCC=C=COC: barrier 57.2 ± 0.3 kcal/mol   ΔE -11.0 ± 0.3 kcal/mol  (addition)


Start: C=C/C=C/C#CC.CO
- C=CC(C=C=CC)OC: barrier 59.5 ± 0.5 kcal/mol   ΔE -7.3 ± 0.4 kcal/mol  (addition)
- CC#CC/C=C/COC: barrier 71.3 ± 0.4 kcal/mol   ΔE -8.8 ± 0.4 kcal/mol  (addition)


Start: C#CC/C=C/C=C.CO
- C=C/C=C/CC(=C)OC: barrier 47.5 ± 0.4 kcal/mol   ΔE -35.1 ± 0.4 kcal/mol  (addition)
- C=C/C=C/C/C=C/OC: barrier 50.0 ± 0.4 kcal/mol   ΔE -31.9 ± 0.4 kcal/mol  (addition)
- C#CC/C=C/C(C)CO: barrier 57.0 ± 2.0 kcal/mol   ΔE -23.5 ± 0.4 kcal/mol  (addition)
- C#CCCC(C=C)OC: barrier 57.5 ± 0.4 kcal/mol   ΔE -14.0 ± 0.4 kcal/mol  (addition)


Start: C=C/C=C\C1CO1.CO
- COC/C=C\CC1CO1: barrier 48.2 ± 0.4 kcal/mol   ΔE -12.4 ± 0.4 kcal/mol  (addition)
- COCC/C=C\C1CO1: barrier 52.3 ± 0.4 kcal/mol   ΔE -14.0 ± 0.4 kcal/mol  (addition)
- COC/C=C/CC1CO1: barrier 70.5 ± 0.4 kcal/mol   ΔE -13.9 ± 0.4 kcal/mol  (addition)


Start: C=C/C=C/C1CCC1.CO
- C=CC(CC1CCC1)OC: barrier 55.3 ± 0.4 kcal/mol   ΔE -11.4 ± 0.4 kcal/mol  (addition)
- COCC/C=C/C1CCC1: barrier 55.8 ± 0.4 kcal/mol   ΔE -11.2 ± 0.4 kcal/mol  (addition)